Computed reactions and their energies (gas phase, electronic energies; reactants and products apart; closed-shell steps only)

From C[C@]12CC[C@H](CC1=O)C2

| product | reaction energy (kcal/mol) |
|---|---|
| CC1=CCC(CC=O)C1 | 18.0 ± 0.4 |
| C[C@]12CC[C@H](C=C1O)C2 | 17.5 ± 0.4 |
| CC(=O)C1(C)C=CCC1 | 13.8 ± 0.4 |
| C=C(O)C1(C)CC=CC1 | 25.4 ± 0.4 |
| C=C1CC(CC)CC1=O | 13.3 ± 0.4 |
| CC1=CC(CC=O)CC1 | 18.2 ± 0.4 |
| CCC1(C)CC=CC1=O | 8.2 ± 0.4 |

---

From C=C1NC1=O.ClCC1=CC1

| product | reaction energy (kcal/mol) |
|---|---|
| O=C=C1C[C@H]2C[C@@]2(CCl)N1 | -75.9 ± 0.7 |
| C=C1N[C@]1(O)[C@@H]1C/C1=C\Cl | -34.7 ± 0.7 |

---

From C[BH2-][OH+]Cc1ccco1

| product | reaction energy (kcal/mol) |
|---|---|
| C[BH2-][O+]1CC12C=CCO2 | 25.3 ± 0.6 |
| C[BH2-][OH+]/C=C\C=C/C=O | 19.4 ± 0.7 |
| C[BH2-][OH+]/C=C1/C=CCO1 | 15.3 ± 0.6 |

---

From CC#CN(C)S.CC1(Cl)CC=N1

| product | reaction energy (kcal/mol) |
|---|---|
| C=C=C([C@H]1C[C@](C)(Cl)N1)N(C)S | -30.3 ± 0.8 |
| C/C(=[C-]/[NH+](C)S)C1C=NC1(C)Cl | 15.8 ± 0.8 |

---

From C[C@@H]1[C@H](O)[C@](C)(F)[C@H]1O

| product | reaction energy (kcal/mol) |
|---|---|
| C=C1[C@@H](O)C(C)[C@@H]1O.F | 21.8 ± 0.6 |
| CC1=C(O)[C@H](C)[C@@H]1O.F | 15.0 ± 0.6 |
| CC1=C[C@@](C)(F)[C@H]1O.O | 14.7 ± 0.6 |
| CC[C@H](O)[C@](C)(F)C=O | -8.8 ± 0.6 |
| CC[C@H](O)[C@@](C)(F)C=O | -8.7 ± 0.6 |

---

From C/C(O)=C(\C)C1=CCOC1

| product | reaction energy (kcal/mol) |
|---|---|
| CC(=O)/C(C)=C1\CCOC1 | -9.4 ± 0.4 |

---

From NOC1(CO)C=C1NS

| product | reaction energy (kcal/mol) |
|---|---|
| C=O.NOC1=C(NS)C1 | 32.8 ± 0.7 |
| NO.OCC1=CC/1=N\S | 16.9 ± 0.6 |
| N=O.OCC1=CC1NS | 32.2 ± 0.6 |
| NOC(C=C=NS)CO | -22.0 ± 0.6 |

---

From F[C@H]1C[C@]2(S)C[C@@H]2O1

| product | reaction energy (kcal/mol) |
|---|---|
| F.S[C@]12C=CO[C@H]1C2 | 16.5 ± 0.6 |
| FC1CC(=S)CCO1 | -15.2 ± 0.6 |
| C[C@@H]1O[C@@H](F)CC1=S | -16.8 ± 0.6 |
| OC(F)CC1(S)C=C1 | 30.2 ± 0.6 |
| C[C@H](F)O[C@H]1CC1=S | 25.2 ± 0.6 |
| F[C@H]1CC2=C[C@@H]2O1.S | 58.5 ± 0.6 |
| F[C@H]1C=C2C[C@@H]2O1.S | 60.5 ± 0.6 |

---

From CCC1=C(Br)CNC1(N)N

| product | reaction energy (kcal/mol) |
|---|---|
| CCC1=C(Br)CNC1=N.N | 0.5 ± 0.7 |
| CCC1=C(Br)CN=C1N.N | -2.1 ± 0.7 |
| CC/C(C(=N)N)=C(\Br)CN | 2.0 ± 0.7 |
| CCc1c(Br)c[nH]c1N.N | -3.5 ± 0.7 |
| CC[C@]12N[C@@]1(N)NC[C@@H]2Br | 9.4 ± 0.7 |

---

From C=C[Si](O)(CC)CCC

| product | reaction energy (kcal/mol) |
|---|---|
| C=C[Si](=O)CC.CCC | 38.0 ± 0.6 |
| CCC[Si@]1(CC)O[C@@H]1C | 28.1 ± 0.6 |
| CCC[Si@]1(CC)O[C@H]1C | 28.4 ± 0.6 |
| C=C/[Si](O)=C/CC.CC | 51.0 ± 0.6 |
| CC[Si]1(O)CCCCC1 | -19.0 ± 0.6 |
| CC[Si@]1(O)CC[C@H](C)C1 | -15.9 ± 0.6 |

---

From CCC1(O)NCN=C1C

| product | reaction energy (kcal/mol) |
|---|---|
| CCC(=O)/C(C)=N\CN | 13.1 ± 0.6 |
| CCC1=NCN=C1C.O | 3.1 ± 0.6 |
| C=C.CC1=C(O)NCN1 | 42.0 ± 0.6 |
| CC.CC1=NCNC1=O | -2.9 ± 0.6 |
| C/C=N/C/N=C(\O)CC | 7.7 ± 0.7 |
| C=NC(O)(CC)C(C)=N | 11.9 ± 0.6 |

---

From C[C@H]1O[C@H]([SiH3])C=C1N=O

| product | reaction energy (kcal/mol) |
|---|---|
| Cc1occc1N=O.[SiH4] | 4.8 ± 2.1 |
| C=C/C(=C\C(O)[SiH3])N=O | 12.3 ± 2.1 |
| C.O=Nc1coc([SiH3])c1 | -1.9 ± 2.1 |